Computed activation energies (gas phase, electronic energies; relative to separate molecules; closed-shell steps only)

Start: CNC.COC(=O)/C=C\O
* CN[C@H](O)[C@@H](C)C(=O)OC, Ea = 274 ± 3 kJ/mol

Start: CBC.COC/C=C/C(=O)OC
* COCCC(B(C)C)C(=O)OC, Ea = 12 ± 4 kJ/mol
* CBOC.COC/C=C/C(C)=O, Ea = 158 ± 4 kJ/mol
* CBCC(/C=C(\O)OC)COC, Ea = 210 ± 4 kJ/mol
* C.COC/C=C/C(=O)OB(C)C, Ea = 234 ± 4 kJ/mol

Start: CBC.COC(=O)/C=C/Br
* COC(/C=C/Br)OB(C)C, Ea = 30 ± 3 kJ/mol
* COC(=O)CC(Br)B(C)C, Ea = 36 ± 3 kJ/mol
* CB[C@H](Br)[C@H](C)C(=O)OC, Ea = 111 ± 3 kJ/mol

Start: CBC.COC(=O)/C=C/CCl
* COC(/C=C/CCl)OB(C)C, Ea = 29 ± 3 kJ/mol
* C[B-]1(C)C[O+]=C(/C=C/CCl)O1.[H][H], Ea = 130 ± 3 kJ/mol
* CBO/C(=C/C(C)CCl)OC, Ea = 300 ± 3 kJ/mol

Start: CBC.COC(=O)/C=C\O
* COB(C)C.O=C/C=C\O, Ea = 77 ± 3 kJ/mol
* CB[C@H](C(=O)OC)[C@@H](C)O, Ea = 89 ± 3 kJ/mol
* C.CB(C)OC(=O)/C=C\O, Ea = 235 ± 3 kJ/mol

Start: C=CC(=O)OC.CBC
* COC(=O)C(C)B(C)C, Ea = 7 ± 3 kJ/mol
* COC(=O)CCB(C)C, Ea = 19 ± 3 kJ/mol
* C=CC=O.COB(C)C, Ea = 71 ± 3 kJ/mol
* CBC(CC)C(=O)OC, Ea = 75 ± 3 kJ/mol
* C=CC(C)(OC)OBC, Ea = 102 ± 3 kJ/mol
* CO/C(O)=C/CB(C)C, Ea = 188 ± 3 kJ/mol
* C.C=CC(=O)OB(C)C, Ea = 234 ± 3 kJ/mol

Start: CCO.COC(=O)/C=C/P(C)C
* CO/C(O)=C/C(CCO)P(C)C, Ea = 263 ± 4 kJ/mol

Start: CCO.COC(=O)/C=C\C=O
* CCOC(O)/C=C\C(=O)OC, Ea = 153 ± 2 kJ/mol
* CCOC(=O)/C=C\C=O.CO, Ea = 184 ± 2 kJ/mol
* CCOC(O)(/C=C\C=O)OC, Ea = 188 ± 2 kJ/mol
* CO/C(O)=C/C(C=O)CCO, Ea = 250 ± 2 kJ/mol